Lowest calculated barriers found (gas phase, electronic energies; products apart; closed-shell steps only)

product, barrier, reaction energy (kJ/mol)

# C=C=CC(O)/N=C/C
C#CCC(C)/N=C/O	130 ± 2	-36 ± 2  ([3,3] sigmatropic shift)
C#CCC(C)/N=C\O	154 ± 2	-23 ± 2  ([3,3] sigmatropic shift)
C=C=CC=O.CC=N	186 ± 2	44 ± 2

* * *

# COC(=O)N(C)OC
C/N=C(/O)OC.C=O	216 ± 2	-21 ± 2  (loss of formaldehyde)
C/N=C(\O)OC.C=O	237 ± 2	-29 ± 2  (loss of formaldehyde)
C=NC(=O)OC.CO	262 ± 2	-49 ± 2  (loss of methanol)
CON=C(OC)OC	330 ± 2	98 ± 2  ([1,3] shift of a group)

* * *

# FCC1=NCCCS1
C=C.C=NC(=S)CF	235 ± 2	190 ± 2  (retro-[4+2] cycloaddition)
F/C=C1/NCCCS1	267 ± 2	49 ± 2  ([1,3] hydrogen shift)
FC[C]N1CCCS1	306 ± 2	201 ± 2  ([1,2] shift of a group)
FC/C=N/CCC=S	315 ± 2	102 ± 2
C=CC/N=C(\S)CF	326 ± 9	86 ± 2
FCC(=S)N1CCC1	355 ± 2	63 ± 2  ([1,3] shift of a group)
C=CSC(CF)N=C	366 ± 2	122 ± 2